Computed reactions, easiest found (electronic energies, gas phase; products apart; closed-shell steps only; machine-learned potential)

Start: CC(C)C[C@@](C)(O)[C@@H](C)N
* C=C(CC(C)C)C(C)N.O, activation energy 69.7 ± 0.7 kcal/mol   ΔE 16.5 ± 0.7 kcal/mol  (loss of water)
* C/C(=C/C(C)C)C(C)N.O, activation energy 73.0 ± 0.7 kcal/mol   ΔE 17.1 ± 0.7 kcal/mol  (loss of water)
* C/C(O)=C\C(C)C.CCN, activation energy 109.1 ± 0.8 kcal/mol   ΔE 24.0 ± 0.7 kcal/mol


Start: C[C@@H]1CC[C@@H](N)O1
* CC(O)CCC=N, activation energy 54.4 ± 0.5 kcal/mol   ΔE 9.7 ± 0.5 kcal/mol
* CC(O)C/C=C\N, activation energy 68.1 ± 0.5 kcal/mol   ΔE 12.0 ± 0.5 kcal/mol
* C=CCCC(N)O, activation energy 69.1 ± 0.5 kcal/mol   ΔE 13.9 ± 0.5 kcal/mol
* CC1CC=CO1.N, activation energy 72.4 ± 0.5 kcal/mol   ΔE 19.3 ± 0.5 kcal/mol  (loss of ammonia)
* C/C=C/CC(N)O, activation energy 83.1 ± 0.5 kcal/mol   ΔE 10.1 ± 0.5 kcal/mol
* C/C=C\CC(N)O, activation energy 89.8 ± 0.5 kcal/mol   ΔE 11.7 ± 0.5 kcal/mol
* CCC(C)OC=N, activation energy 98.0 ± 0.5 kcal/mol   ΔE 5.5 ± 0.5 kcal/mol


Start: C=CC(=C=O)NCO
* O=C1CC=C1NCO, activation energy 22.9 ± 0.6 kcal/mol   ΔE -10.1 ± 0.6 kcal/mol  (ring closure (ring of 4))
* C=CC1=C(O)OCN1, activation energy 45.1 ± 0.6 kcal/mol   ΔE -9.5 ± 0.6 kcal/mol
* C=CC(N)=C=O.C=O, activation energy 46.0 ± 0.6 kcal/mol   ΔE 18.9 ± 0.6 kcal/mol  (loss of formaldehyde)
* CCC(=C=O)NC=O, activation energy 54.9 ± 0.6 kcal/mol   ΔE -23.2 ± 0.6 kcal/mol
* C=CC1NCOC1=O, activation energy 55.4 ± 0.6 kcal/mol   ΔE -29.6 ± 0.6 kcal/mol


Start: CCC(F)C(=O)OSOC
* C/C=C/C(=O)OSOC.F, activation energy 65.5 ± 0.7 kcal/mol   ΔE 8.1 ± 0.7 kcal/mol  (loss of hydrogen fluoride)
* C=C.COSO/C(O)=C\F, activation energy 73.2 ± 0.7 kcal/mol   ΔE 56.3 ± 0.7 kcal/mol  (loss of ethylene)
* COSCCC(F)C(=O)O, activation energy 78.4 ± 2.1 kcal/mol   ΔE -11.3 ± 0.7 kcal/mol
* CCC(F)=C=O.COSO, activation energy 78.7 ± 0.7 kcal/mol   ΔE 46.0 ± 0.7 kcal/mol
* CC/C(F)=C(\O)OSOC, activation energy 79.2 ± 0.7 kcal/mol   ΔE 24.1 ± 0.7 kcal/mol  ([1,3] hydrogen shift)


Start: C=C/C(CN)=N/CC(C)OC
* C=CC(=C)/N=C\C(C)OC.N, activation energy 56.6 ± 0.8 kcal/mol   ΔE 9.6 ± 0.8 kcal/mol  (loss of ammonia)
* CO[C@@H](C)C/N=C1/[C@@H](C)[C@@H]1N, activation energy 59.0 ± 0.8 kcal/mol   ΔE 15.1 ± 0.8 kcal/mol


Start: CCN1C(=O)C1(C#N)OC
* C/C=N\C(=O)C(=C=N)OC, activation energy 43.2 ± 0.7 kcal/mol   ΔE -1.8 ± 0.7 kcal/mol
* C=O.CCN1C(=O)C1=C=N, activation energy 68.5 ± 0.7 kcal/mol   ΔE 45.3 ± 0.7 kcal/mol  (loss of formaldehyde)


Start: CO[C@@](C)(S)[C@@H](O)F
* CC(=S)C(O)F.CO, activation energy 39.9 ± 0.6 kcal/mol   ΔE 17.2 ± 0.6 kcal/mol  (loss of methanol)
* COC(C)(S)C=O.F, activation energy 51.7 ± 0.6 kcal/mol   ΔE 14.6 ± 0.6 kcal/mol  (loss of hydrogen fluoride)
* C=C(OC)C(O)F.S, activation energy 55.3 ± 0.6 kcal/mol   ΔE 21.3 ± 0.6 kcal/mol  (loss of hydrogen sulfide)
* COC(C)C(=O)F.S, activation energy 62.3 ± 0.6 kcal/mol   ΔE 4.5 ± 0.6 kcal/mol  (loss of hydrogen sulfide)
* C=C(S)C(O)F.CO, activation energy 74.4 ± 0.6 kcal/mol   ΔE 22.0 ± 0.6 kcal/mol  (loss of methanol)
* CO[C@](C)(O)[C@@H](F)S, activation energy 80.1 ± 0.6 kcal/mol   ΔE 5.0 ± 0.6 kcal/mol
* COC(C)=S.OCF, activation energy 80.6 ± 0.6 kcal/mol   ΔE 14.8 ± 0.6 kcal/mol
* C.COC(=S)C(O)F, activation energy 90.2 ± 2.1 kcal/mol   ΔE 8.5 ± 0.6 kcal/mol  (loss of methane)


Start: C=C=C1N(C)CC1(N)O
* C=C=C1C(=O)CN1C.N, activation energy 40.0 ± 0.6 kcal/mol   ΔE 7.9 ± 0.6 kcal/mol  (loss of ammonia)
* CC#CN(C)CC(=N)O, activation energy 45.4 ± 0.6 kcal/mol   ΔE -14.0 ± 0.6 kcal/mol
* C=NCC(N)(O)C#CC, activation energy 49.5 ± 0.6 kcal/mol   ΔE -10.7 ± 0.6 kcal/mol
* C=C=C1C(=N)CN1C.O, activation energy 58.4 ± 0.6 kcal/mol   ΔE 12.5 ± 0.6 kcal/mol  (loss of water)